Lowest calculated barriers found (gas phase, no zero-point energy; products apart, ions in contact)

C=C[CH+]CC(C)=O
  C=CC1CC(C)=[O+]1   barrier 8 ± 1 kJ/mol, reaction energy -30 ± 1 kJ/mol
  C=C/C=C/C(C)=[OH+]   barrier 132 ± 1 kJ/mol, reaction energy -107 ± 1 kJ/mol
  C=CCCC1=[O+]C1   barrier 192 ± 2 kJ/mol, reaction energy +107 ± 1 kJ/mol

* * *

C=C[CH+]C(=O)OC
  C=C=C/C(O)=[O+]/C   barrier 95 ± 1 kJ/mol, reaction energy -86 ± 1 kJ/mol
  C=CCC#[O+].C=O   barrier 122 ± 1 kJ/mol, reaction energy -33 ± 1 kJ/mol
  CO[C@H]1C[C@H]1C#[O+]   barrier 143 ± 1 kJ/mol, reaction energy -39 ± 1 kJ/mol
  C=CC(=C=O)[OH+]C   barrier 282 ± 1 kJ/mol, reaction energy +88 ± 1 kJ/mol

* * *

C=C[CH+]C(C)C
  C=CC[C+](C)C   barrier 16 ± 1 kJ/mol, reaction energy -17 ± 1 kJ/mol
  [CH2+]C1[C@H](C)[C@H]1C   barrier 55 ± 1 kJ/mol, reaction energy -2 ± 1 kJ/mol
  C=C[CH+]CCC   barrier 76 ± 1 kJ/mol, reaction energy +4 ± 1 kJ/mol
  C=CCC[CH+]C   barrier 79 ± 1 kJ/mol, reaction energy +45 ± 1 kJ/mol
  C[C+](C)C1CC1   barrier 179 ± 1 kJ/mol, reaction energy -43 ± 1 kJ/mol

* * *

C=C[CH+]CN
  C=CCC=[NH2+]   barrier 13 ± 2 kJ/mol, reaction energy -150 ± 2 kJ/mol
  C=CC1C[NH2+]1   barrier 21 ± 1 kJ/mol, reaction energy -82 ± 2 kJ/mol

* * *

NCC(=O)OC(=O)COc1ccccc1
  NCC(=O)O.O=C=COc1ccccc1   barrier 186 ± 4 kJ/mol, reaction energy +136 ± 4 kJ/mol

* * *

NC(=O)CC(=O)OC(=O)CC(F)(F)F
  NC(=O)C=C=O.O=C(O)CC(F)(F)F   barrier 151 ± 4 kJ/mol, reaction energy +93 ± 4 kJ/mol
  NC(=O)CC(=O)O.O=C=CC(F)(F)F   barrier 175 ± 4 kJ/mol, reaction energy +104 ± 4 kJ/mol
  N=C(O)CC(=O)OC(=O)CC(F)(F)F   barrier 202 ± 4 kJ/mol, reaction energy +59 ± 4 kJ/mol
  C=C(O)OC(=O)CC(F)(F)F.N=C=O   barrier 214 ± 4 kJ/mol, reaction energy +145 ± 4 kJ/mol
  NC(=O)/C=C(/O)OC(=O)CC(F)(F)F   barrier 299 ± 4 kJ/mol, reaction energy +69 ± 4 kJ/mol
  NC(=O)CC(=O)O/C(O)=C\C(F)(F)F   barrier 302 ± 4 kJ/mol, reaction energy +71 ± 4 kJ/mol

* * *

CC(=O)OC(=O)CS(C)=O
  CC(=O)O[S+](C)CC(=O)[O-]   barrier 130 ± 3 kJ/mol, reaction energy +91 ± 3 kJ/mol
  CC(=O)O.CS(=O)C=C=O   barrier 154 ± 3 kJ/mol, reaction energy +103 ± 3 kJ/mol
  C=C=O.CS(=O)CC(=O)O   barrier 167 ± 3 kJ/mol, reaction energy +100 ± 3 kJ/mol
  CC(=O)O/C([O-])=C/[S+](C)O   barrier 181 ± 3 kJ/mol, reaction energy +56 ± 3 kJ/mol
  [CH2-][S+](O)CC(=O)OC(C)=O   barrier 222 ± 3 kJ/mol, reaction energy +127 ± 3 kJ/mol
  [CH2-][S+]1CC(O)(OC(C)=O)O1   barrier 256 ± 3 kJ/mol, reaction energy +118 ± 3 kJ/mol

* * *

O=CCC(=O)OC(=O)Cc1ccco1
  O=C(O)Cc1ccco1.O=C=CC=O   barrier 133 ± 2 kJ/mol, reaction energy +70 ± 2 kJ/mol
  O=C/C=C1/OC(=O)C[C@H]2OC=C[C@@H]2O1   barrier 249 ± 3 kJ/mol, reaction energy +126 ± 2 kJ/mol
  O=C/C=C(\O)OC(=O)Cc1ccco1   barrier 269 ± 3 kJ/mol, reaction energy +8 ± 2 kJ/mol
  O=CCC(=O)O/C(O)=C\c1ccco1   barrier 298 ± 2 kJ/mol, reaction energy +50 ± 2 kJ/mol
  C=C=CC(=O)CC(=O)OC(=O)CC=O   barrier 383 ± 2 kJ/mol, reaction energy +109 ± 2 kJ/mol